Calculated barriers for different R in [R]CN=C(C)OC (loss of formaldehyde) (gas phase, no zero-point energy; products apart; closed-shell steps only; lowest routes found; machine-learned potential, ±0.6 kcal/mol)

R = difluoromethyl: CO/C(C)=N\CC(F)F → C/C=N/CC(F)F.C=O

R,barrier / kcal/mol,reaction energy / kcal/mol
isopropyl,78.8,+19.1
chloromethyl,80.6,+18.8
H,81.0,+19.0
cyclobutyl,81.4,+19.5
dihydroxyboryl,82.8,+18.9
fluoromethyl,83.2,+19.4
hydroxymethyl,83.7,+20.1
hydroxy,83.8,+20.1
acetyl,83.8,+20.1
methoxycarbonyl,84.1,+21.0
difluoromethyl,84.4,+20.0